Calculated barriers (electronic energies, gas phase; closed-shell steps only)

reaction, barrier (kcal/mol)
CC(Cl)C1=NCC(=N)C1 >> C/C=C1\CC(=N)C=N1.Cl  63 ± 1
CC(Cl)C1=NCC(=N)C1 >> C/C=C1/CC(=N)C=N1.Cl  65 ± 1
CC(Cl)C1=NCC(=N)C1 >> CC(Cl)C1=NCC(N)=C1  70 ± 1
CC(Cl)C1=NCC(=N)C1 >> C/C(Cl)=C1/CC(=N)CN1  71 ± 1
CC(Cl)C1=NCC(=N)C1 >> C/C(Cl)=C1/CC2(N)CN12  77 ± 1
CC(Cl)C1=NCC(=N)C1 >> C/C(=N\CC#N)C(C)Cl  93 ± 1
CC(Cl)C1=NCC(=N)C1 >> C/N=C(\CC#N)C(C)Cl  95 ± 1
CSN(C)C(N)=O >> C/N=C(\N)O.C=S  47 ± 1
CSN(C)C(N)=O >> CSN(C)C(=N)O  48 ± 1
CSN(C)C(N)=O >> C/N=C(/N)O.C=S  54 ± 1
CSN(C)C(N)=O >> C/N=C(\N)OSC  55 ± 1
CSN(C)C(N)=O >> C=S.CNC(N)=O  62 ± 1
CSN(C)C(N)=O >> C.C=[N+]([S-])C(N)=O  68 ± 2
CSN(C)C(N)=O >> CO/C(N)=N/SC  70 ± 1
N/C(O)=C/C(CO)CBr >> [NH3+]/C([O-])=C/C(CO)CBr  42 ± 1
N/C(O)=C/C(CO)CBr >> C=O.N/C(O)=C/CCBr  95 ± 1
CC(C)C(O)C(Cl)=C=O >> CC(C)C=O.OC#CCl  52 ± 1
CC(C)C(O)C(Cl)=C=O >> C[C@@H]1CC(=O)[C@@H](Cl)[C@@H]1O  58 ± 1
CC(C)C(O)C(Cl)=C=O >> CC(C)C=O.O=C=CCl  65 ± 1
CC(C)C(O)C(Cl)=C=O >> CC(C)C1OC(O)=C1Cl  67 ± 1
CC(C)C(O)C(Cl)=C=O >> CCC.O=C=C(Cl)C=O  85 ± 1
C[C@@]1(O)C[C@@H](N)[SiH2]CS1 >> CC(=O)CC(N)[SiH2]CS  51 ± 1
C[C@@]1(O)C[C@@H](N)[SiH2]CS1 >> CS[C@@]1(C)C[C@@H](N)[SiH2]O1  54 ± 1
C[C@@]1(O)C[C@@H](N)[SiH2]CS1 >> C[C@@]1(O)C[C@@H]([NH3+])[SiH-]CS1  61 ± 1
C[C@@]1(O)C[C@@H](N)[SiH2]CS1 >> C=C1CC(N)[SiH2]CS1.O  69 ± 1
C[C@@]1(O)C[C@@H](N)[SiH2]CS1 >> CC1=CC(N)[SiH2]CS1.O  72 ± 1
C[C@@]1(O)C[C@@H](N)[SiH2]CS1 >> CC(=O)SC[SiH2]C(C)N  86 ± 1
C[C@@H]1C[C@@H](Br)C=C1P >> Br.CC1=C(P)C=CC1  33 ± 1
C[C@@H]1C[C@@H](Br)C=C1P >> C[C@@H]1CC=C[C@@]1(P)Br  38 ± 2
C[C@@H]1C[C@@H](Br)C=C1P >> Br.CC1CC=CC1=P  41 ± 1
C[C@@H]1C[C@@H](Br)C=C1P >> C[C@@H]1C[C@@H](Br)[C@H]2P[C@H]21  49 ± 2
C[C@@H]1C[C@@H](Br)C=C1P >> C[C@@H]1C[C@@H](Br)CC1=P  66 ± 1
C[C@@H]1C[C@@H](Br)C=C1P >> C.PC1=CCC(Br)=C1  83 ± 1
C[C@@H]1C[C@@H](Br)C=C1P >> CCCC(Br)C=C=P  88 ± 1
C=NC(Br)(CCC)OC >> Br.C=N/C(=C\CC)OC  27 ± 1
C=NC(Br)(CCC)OC >> C=O.CCC/C(Br)=N\C  54 ± 1
C=NC(Br)(CCC)OC >> C/N=C(\Br)OC.C=CC  54 ± 1
C=NC(Br)(CCC)OC >> C/N=C(/Br)OC.C=CC  59 ± 1
O1SSO[C@H]2O[C@@H]12 >> O=CC=O.O=S=S  30 ± 1
O1SSO[C@H]2O[C@@H]12 >> S=S1OC2OC2O1  33 ± 2
C=CC(CC)(CN)NN >> C/C=C(/CN)NN.C=C  61 ± 1
C=CC(CC)(CN)NN >> CC[C@@]1(NN)CN[C@@H]1C  74 ± 1
C=CC(CC)(CN)NN >> C=C.CC/C(CN)=N\N  89 ± 1
C=CC(CC)(CN)NN >> C=CC(CC)NN.C=N  106 ± 1
CC(=O)N(C)C(N)C#N >> C/N=C(\C)O.N#CC=N  38 ± 1
CC(=O)N(C)C(N)C#N >> C/N=C(/C)O.N#CC=N  51 ± 1
CC(=O)N(C)C(N)C#N >> CNC(C)=O.N#CC=N  67 ± 1
CC(=O)N(C)C(N)C#N >> C=NC(C)=O.N=C=CN  73 ± 1
CC(=O)N(C)C(N)C#N >> C=C1OC(=N)C(N)N1C  79 ± 1
C=CC(C)C(C)(C)C=O >> C/C=C/COC=C(C)C  43 ± 1
C=CC(C)C(C)(C)C=O >> C=CC=C.CC(C)=CO  57 ± 1
C=CC(C)C(C)(C)C=O >> CC1=CCC(O)C1(C)C  61 ± 1
C=CC(C)C(C)(C)C=O >> CC1CCC(=O)C1(C)C  65 ± 1
C=CC(C)C(C)(C)C=O >> C[C@@H]1C=C[C@@H](O)C1(C)C  77 ± 1
C=CCC(Cl)CCC[O-] >> C=C/C=C/CCCO.[Cl-]  2 ± 1
C=CCC(Cl)CCC[O-] >> C=CCC1CCCO1.[Cl-]  9 ± 1
C=CCC(Cl)CCC[O-] >> C=CC/C=C/CCO.[Cl-]  14 ± 1
C=CCC(Cl)CCC[O-] >> C=CCC(Cl)C[CH-]CO  40 ± 1